Calculated reactions (gas phase, no zero-point energy; relative to separate molecules; ±0.9 kcal/mol)

From C/C(O)=C(\N)Cl.CC1C(F)=C1Cl
* C[C@H]1[C@@H](F)[C@]1(Cl)[C@@](C)(O)C(=N)Cl, activation energy 23.5 kcal/mol
* C=C(O)[C@](N)(Cl)[C@]1(F)[C@@H](C)[C@H]1Cl, activation energy 26.2 kcal/mol
* C/C(O[C@]1(F)[C@@H](C)[C@H]1Cl)=C(\N)Cl, activation energy 42.0 kcal/mol
* C/C(O[C@]1(Cl)[C@@H](C)[C@H]1F)=C(\N)Cl, activation energy 49.6 kcal/mol

From CC12C=C1N2.Cc1csc(=O)n1C
* CC1=CC(Cc2csc(=O)n2C)N1, activation energy 10.9 kcal/mol
* CC1=C[C-](Cc2csc(=O)n2C)[NH2+]1, activation energy 40.3 kcal/mol